Addition: 7 computed examples (gas phase, electronic energies; relative to separate molecules; closed-shell steps only; ±0.8 kcal/mol)

(barrier, reaction energy; kcal/mol)
C#CNOC#C.CC=C=C(C)C → C#CON=C=CC(C)C=C(C)C: 24, -55
C=CNC(C)F.CC1(C23N=S2N3)CS1 → CC(F)NC(C)N1S2=NC12C1(C)CS1: 38, -22
CSC(C)(O)Cl.N=C/C=C/CO → C[C@](O)(Cl)SC[C@H](/C=C\N)CO: 42, -22
F[C@H]1C[C@@]1(F)Cl.O=C/C=C1\CN1 → O/C=C\[C@]1([C@]2(F)C[C@@]2(F)Cl)CN1: 44, -30
C/C=C(\Br)CF.CC(=O)CP → C[C@@H](CP)O[C@@H](C)/C(Br)=C\F: 50, 2
C=C(C)C(=C)F.O=COC1CN1 → CC(C)=C(F)CN1CC1OC=O: 60, -17
C/N=C\Cl.CN(N)CBr → CN[C@H](Cl)[C@@H](Br)N(C)N: 87, -17